[R]C[Si](C)(C)Cl with cyanomethanide (hydrogen transfer between molecules): calculated barriers against R (electronic energies, gas phase; relative to the pair in contact; products in contact; lowest routes found; ±0.8 kcal/mol)

R = bromo: C[Si](C)(Cl)CBr.[CH2-]C#N → CC#N.C[Si](C)(Cl)[CH-]Br

barrier, reaction energy (kcal/mol)
methoxycarbonyl: 4.2, -20.3
formyl: 4.4, -23.6
methylsulfinyl: 7.2, -11.2
bromo: 11.4, -0.5
trifluoromethoxy: 11.5, 0.4
acetoxy: 13.2, 3.7
2-furyl: 14.2, -9.3
tert-butyl: 14.6, 2.5
fluoro: 15.5, 8.4